Loss of methane, calculated (electronic energies, gas phase; products apart; closed-shell steps only; machine-learned potential)

(barrier, reaction energy; kcal/mol)
C[C@H]1S[C@H]([SiH3])N=C1S>>C.[SiH3]c1nc(S)cs1  77 ± 1  2 ± 1
CC/C(N)=C(\O)CC>>C.C=C(O)C(=N)CC  70 ± 1  6 ± 1
CO[C@H]1[C@@H](C)[C@]1(C)CCl>>C.C=CC(C)(C=O)CCl  72 ± 2  -4 ± 1
C/C=N\C(C)(C)C(C)F>>C.C=C/N=C(/C)C(C)F  77 ± 1  15 ± 1
C[C@H]1CCC2=C1N[C@H]2F>>C.FC1NC2=CCC=C21  80 ± 1  19 ± 1
CCPC(C)=O>>C.C=PC(C)=O  93 ± 2  23 ± 1
CC(=N)[Si](C)(O)C(C)(C)F>>C.CC(C)(F)[Si](C)(O)C#N  98 ± 1  -4 ± 1
CC[C@](C)(O)O[C@H](C)P>>C.CCC(=O)OC(C)P  78 ± 1  -5 ± 1
CO/N=C\[C@@H]1C[C@H](C)C1>>C.CC1CC(=CN=O)C1  79 ± 1  22 ± 2
CC(C)(N)C1CC1=O>>C.CC(=N)C1CC1=O  87 ± 2  14 ± 1
COC[C@H](C)[C@](C)(N)CO>>C.C[C@@H](C=O)[C@](C)(N)CO  92 ± 2  -1 ± 1
CCC1=C(CC(C)O)CC1>>C.CCC1=C(CC=O)CC1  90 ± 1  12 ± 1
C[C@@H](O)C[C@@H](C=O)[C@H](C)O>>C.CC(O)CC(C=O)C=O  93 ± 1  13 ± 1
COC(C)(C)OC(C)C=C=N>>C.COC(C)(C)O/C=C/C#N  81 ± 1  -7 ± 1